Computed barriers and reaction energies (electronic energies, gas phase; machine-learned potential, ±0.5 kcal/mol)

reactant: O[NH:1]C(=S)[N:2]1CC1
product: O/[N:1]=C(\[S-])[NH+:2]1CC1
bonds: broken N1–H3; formed N2–H3
barrier: 37 kcal/mol
reaction energy: 12 kcal/mol

reactant: ONC(=[S:1])[N:2]1C[CH2:3]1
product: ONC1=[N:2]C[CH2:3][S:1]1
bonds: broken N2–C3; formed S1–C3
barrier: 44 kcal/mol
reaction energy: -22 kcal/mol

reactant: O[NH:1]C(=S)[N:2]1C[CH2:3]1
product: O[NH+:1]1C([S-])=[N:2]C[CH2:3]1
bonds: broken N2–C3; formed N1–C3
barrier: 52 kcal/mol
reaction energy: -7 kcal/mol

reactant: C1CN1[C:3]([NH:2][OH:1])=[S:4]
product: C1CN1[CH:3]([N:2]=[O:1])[SH:4]
bonds: broken O1–H5, N2–H6; formed C3–H6, S4–H5
barrier: 59 kcal/mol
reaction energy: 27 kcal/mol